Computed barriers for different R in [R]C1CN1 (ring opening) (electronic energies, gas phase; lowest routes found; ±0.5 kcal/mol)

R = methoxy: COC1CN1 → [CH2-]/[NH+]=C/OC

barrier, kcal/mol
C=C(C)C1CN1 → C=[NH+][CH-]C(=C)C: 39
CP(C)C1CN1 → C=[NH+][CH-]P(C)C: 46
C=CC1CN1 → C=C[CH-][NH+]=C: 39
CS(=O)(=O)C1CN1 → C=[NH+]C=S(C)(=O)[O-]: 45
c1ccc(CC2CN2)cc1 → C=[NH+][CH-]Cc1ccccc1: 48
FCC1CN1 → C=[NH+][CH-]CF: 48
C1CC1C1CN1 → C=[NH+][CH-]C1CC1: 48
C=CCC1CN1 → C=CC[CH-][NH+]=C: 48
ClC1CN1 → C=[NH+][CH-]Cl: 43
NCC1CN1 → C=[NH+][CH-]CN: 49
Clc1ccc(C2CN2)cc1 → C=[NH+][CH-]c1ccc(Cl)cc1: 40
C1N[C@H]1[C@H]1CO1 → C=[NH+][CH-]C1CO1: 48
N#CC1CN1 → C=[NH+][CH-]C#N: 42
OCCC1CN1 → C=[NH+][CH-]CCO: 50
NC(=O)C1CN1 → C=[NH+]/C=C(/N)[O-]: 45
c1cc(C2CN2)ccn1 → C=[NH+][CH-]c1ccncc1: 40
CC(=O)C1CN1 → C=[NH+]/C=C(/C)[O-]: 43
O=[N+]([O-])C1CN1 → C=[NH+]C=[N+]([O-])[O-]: 43
BrC1CN1 → C=[NH+][CH-]Br: 43
OC1CN1 → [CH2-]/[NH+]=C\O: 52
OB(O)C1CN1 → C=[NH+]C=[B-](O)O: 47
c1csc(C2CN2)c1 → [CH2-]/[NH+]=C/c1cccs1: 38
FC(F)(F)c1ccc(C2CN2)cc1 → C=[NH+][CH-]c1ccc(C(F)(F)F)cc1: 40
O=CC1CN1 → C=[NH+]/C=C\[O-]: 41
Fc1ccc(C2CN2)cc1 → C=[NH+][CH-]c1ccc(F)cc1: 40
[SiH3]C1CN1 → C=[NH+][CH-][SiH3]: 44
O=C(O)C1CN1 → C=[NH+]/C=C(\[O-])O: 44
FC(F)(F)C1CN1 → C=[NH+][CH-]C(F)(F)F: 47
COC1CN1 → [CH2-]/[NH+]=C/OC: 43
O=C(O)CC1CN1 → C=[NH+][CH-]CC(=O)O: 48
c1ccc(C2CN2)cc1 → C=[NH+][CH-]c1ccccc1: 40
C1CC(C2CN2)C1 → C=[NH+][CH-]C1CCC1: 47
Cc1ccc(C2CN2)cc1 → C=[NH+][CH-]c1ccc(C)cc1: 40
CC(C)(C)C1CN1 → C=[NH+][CH-]C(C)(C)C: 48